Computed reactant, transition state and product (gas phase, no zero-point energy; machine-learned potential, ±0.5 kcal/mol)

C=C(C)CN1NN1 → C=C(C)C[N+](=N)[NH-] (ring opening)

16
reactant, positions in Å
C -0.699 -1.387 1.081
C -0.769 -0.305 0.306
C -1.597 -0.257 -0.942
C -0.025 0.947 0.684
N 1.312 1.159 0.084
N 1.497 0.354 -1.111
N 2.102 -0.055 0.163
H -1.230 -2.295 0.828
H -0.094 -1.395 1.976
H -2.367 0.514 -0.865
H -2.087 -1.212 -1.123
H -0.973 -0.017 -1.801
H -0.599 1.832 0.404
H 0.146 0.984 1.759
H 2.204 0.868 -1.636
H 3.061 0.293 0.173

16
transition state, 32.3 kcal/mol above the reactant
C -0.639 -1.400 1.073
C -0.774 -0.333 0.287
C -1.683 -0.308 -0.906
C 0.003 0.929 0.575
N 1.331 1.006 -0.045
N 1.373 0.701 -1.362
N 2.186 -0.106 0.268
H -1.177 -2.316 0.871
H 0.029 -1.388 1.923
H -2.437 0.474 -0.795
H -2.192 -1.261 -1.030
H -1.115 -0.089 -1.810
H -0.538 1.806 0.219
H 0.177 1.041 1.644
H 2.329 0.930 -1.632
H 3.009 0.344 0.697

16
product, -29.7 kcal/mol relative to the reactant
C -0.744 -1.022 1.630
C -0.656 -0.326 0.495
C -1.339 -0.725 -0.776
C 0.147 0.937 0.447
N 1.239 0.832 -0.558
N 1.237 1.769 -1.435
N 2.088 -0.134 -0.500
H -1.340 -1.923 1.688
H -0.233 -0.702 2.527
H -2.035 0.051 -1.099
H -1.887 -1.655 -0.649
H -0.611 -0.858 -1.578
H -0.447 1.790 0.132
H 0.617 1.147 1.405
H 2.039 1.567 -2.037
H 1.808 -0.721 0.285

Changing bonds at start, saddle and product (Å; atoms numbered as listed): N6–N7 1.47, 1.99, 2.29


CCCC(C)=C=C(O)CCl → CCC/C(C)=C/C(=O)CCl ([1,3] hydrogen shift)

23
reactant, positions in Å
C 0.931 0.591 -3.275
C 0.238 0.960 -1.971
C 0.803 0.172 -0.790
C 0.137 0.506 0.524
C 0.308 1.910 1.040
C -0.556 -0.393 1.183
C -1.212 -1.316 1.845
O -2.552 -1.583 1.707
C -0.574 -2.189 2.866
Cl -0.486 -3.892 2.313
H 0.530 1.159 -4.113
H 0.804 -0.469 -3.495
H 2.000 0.791 -3.215
H -0.834 0.764 -2.047
H 0.349 2.030 -1.789
H 0.702 -0.896 -0.983
H 1.873 0.387 -0.701
H -0.115 2.017 2.036
H -0.179 2.628 0.379
H 1.367 2.170 1.076
H -2.901 -1.019 1.013
H 0.440 -1.865 3.064
H -1.159 -2.197 3.782

23
transition state, 48.5 kcal/mol above the reactant
C 0.602 1.406 -3.272
C 0.076 1.227 -1.855
C 0.829 0.122 -1.110
C 0.293 -0.117 0.274
C 0.697 0.895 1.309
C -0.553 -1.146 0.479
C -1.212 -1.609 1.635
O -2.321 -2.138 1.259
C -0.814 -1.630 3.070
Cl -1.181 -3.172 3.874
H 0.064 2.190 -3.800
H 0.496 0.483 -3.842
H 1.660 1.670 -3.264
H -0.984 0.968 -1.880
H 0.161 2.169 -1.309
H 0.753 -0.804 -1.679
H 1.887 0.396 -1.048
H 0.255 0.702 2.282
H 0.396 1.897 0.998
H 1.784 0.912 1.410
H -1.860 -1.860 0.154
H 0.250 -1.447 3.170
H -1.368 -0.848 3.591

23
product, -20.4 kcal/mol relative to the reactant
C 0.343 1.819 -3.037
C -0.150 1.338 -1.681
C 0.647 0.132 -1.177
C 0.236 -0.284 0.211
C 0.816 0.565 1.307
C -0.596 -1.332 0.346
C -1.168 -1.984 1.544
O -1.996 -2.858 1.404
C -0.687 -1.577 2.930
Cl -1.224 -2.697 4.182
H -0.252 2.655 -3.399
H 0.285 1.022 -3.778
H 1.381 2.146 -2.980
H -1.202 1.057 -1.740
H -0.085 2.153 -0.957
H 0.512 -0.698 -1.872
H 1.711 0.385 -1.174
H 0.156 0.693 2.159
H 1.053 1.555 0.920
H 1.752 0.132 1.663
H -0.931 -1.830 -0.557
H 0.398 -1.530 2.960
H -1.083 -0.593 3.176

Changing bonds at start, saddle and product (Å; atoms numbered as listed): O8–H21 0.96, 1.23, 2.46; C6–H21 2.43, 1.52, 1.08


C/C=C(\O)OC1(O)C=C1 → C[C@H](C(=O)O)[C@H]1C=C1O ([3,3] sigmatropic shift)

17
reactant, positions in Å
C -2.308 0.066 1.443
C -0.890 -0.321 1.175
C 0.019 0.495 0.650
O -0.264 1.761 0.241
O 1.320 0.138 0.455
C 1.604 -0.392 -0.849
O 2.918 -0.816 -0.809
C 1.033 0.139 -2.073
C 0.563 -1.018 -1.663
H -2.999 -0.551 0.868
H -2.484 1.104 1.178
H -2.558 -0.070 2.496
H -0.549 -1.315 1.425
H 0.576 2.218 0.152
H 3.076 -1.165 0.073
H 1.011 0.922 -2.810
H -0.105 -1.842 -1.837

17
transition state, 18.3 kcal/mol above the reactant
C -2.182 -0.102 0.832
C -0.709 -0.370 0.869
C 0.238 0.623 0.918
O -0.159 1.911 0.754
O 1.494 0.392 0.782
C 1.578 -0.426 -0.840
O 2.810 -0.949 -0.772
C 0.837 0.158 -1.830
C 0.213 -0.821 -1.098
H -2.697 -0.875 0.261
H -2.388 0.860 0.369
H -2.620 -0.094 1.832
H -0.368 -1.341 1.194
H 0.653 2.412 0.621
H 2.942 -1.233 0.138
H 0.767 0.858 -2.641
H -0.449 -1.652 -1.270

17
product, -34.1 kcal/mol relative to the reactant
C -1.184 1.044 -0.216
C -0.679 -0.229 0.462
C 0.326 0.173 1.516
O -0.231 0.401 2.716
O 1.514 0.323 1.330
C 1.035 -0.675 -1.412
O 2.254 -0.150 -1.402
C -0.044 -1.039 -2.024
C 0.005 -1.192 -0.500
H -1.914 0.785 -0.981
H -0.366 1.577 -0.700
H -1.656 1.707 0.508
H -1.512 -0.717 0.967
H 0.482 0.686 3.302
H 2.432 0.041 -0.468
H -0.637 -1.196 -2.902
H 0.134 -2.189 -0.077

Bond lengths, start to saddle to product (Å; atoms in order): O5–C6 1.44, 1.82, 2.96; C2–C9 3.26, 2.22, 1.52